Computed reactions, easiest found (electronic energies, gas phase; reactants and products apart; machine-learned potential, ±0.7 kcal/mol)

Reactant: CC(C)=C1NN1.NC1=CC(Cl)O1
Product: CC(C)(C1=NN1)[C@]1(N)C[C@H](Cl)O1
Barrier: 18.2 kcal/mol
Reaction energy: -32.9 kcal/mol

Reactant: CC(C)=C1NN1.NC1=CC(Cl)O1
Product: CC(C)(C1=NN1)[C@H]1[C@H](N)O[C@H]1Cl
Barrier: 35.8 kcal/mol
Reaction energy: -29.9 kcal/mol

Reactant: CC(C)=C1NN1.NC1=CC(Cl)O1
Product: CC(C)C1([C@H]2C(=N)O[C@@H]2Cl)NN1
Barrier: 36.4 kcal/mol
Reaction energy: -49.9 kcal/mol

Reactant: CC(C)=C1NN1.NC1=CC(Cl)O1
Product: CC(C)(C1NN1)[C@H]1C(=N)O[C@H]1Cl
Barrier: 36.7 kcal/mol
Reaction energy: -48.3 kcal/mol

Reactant: O/C(=C/CS)NCCl
Product: C=N/C(O)=C\CS.Cl
Barrier: 27.9 kcal/mol
Reaction energy: 18.7 kcal/mol

Reactant: O/C(=C/CS)NCCl
Product: C=CC(=O)NCCl.S
Barrier: 40.7 kcal/mol
Reaction energy: 0.0 kcal/mol

Reactant: O/C(=C/CS)NCCl
Product: O=C(CCS)NCCl
Barrier: 41.9 kcal/mol
Reaction energy: -23.1 kcal/mol

Reactant: O/C(=C/CS)NCCl
Product: O/C(CCS)=N\CCl
Barrier: 63.2 kcal/mol
Reaction energy: -8.6 kcal/mol

Reactant: O/C(=C/CS)NCCl
Product: O.SCC=C=NCCl
Barrier: 63.8 kcal/mol
Reaction energy: 25.1 kcal/mol

Reactant: CC/C(F)=C(/CSC)ONC
Product: C=N.CCC(F)C(=O)CSC
Barrier: 24.2 kcal/mol
Reaction energy: -29.4 kcal/mol